Calculated reaction path (gas phase, no zero-point energy; ±2 kJ/mol)

CCC1CNPNN1 → CCC1CN[P-]N[NH2+]1 (hydrogen shift)

20
reactant, positions in Å
C 0.364 -0.145 2.361
C 1.227 0.135 1.136
C 0.475 0.178 -0.191
C -0.012 -1.210 -0.623
N -0.927 -1.137 -1.767
P -1.064 0.275 -2.664
N -1.252 1.406 -1.383
N -0.615 1.152 -0.113
H -0.398 0.623 2.490
H 0.980 -0.144 3.259
H -0.130 -1.115 2.309
H 2.011 -0.623 1.059
H 1.724 1.097 1.266
H 1.167 0.554 -0.945
H 0.852 -1.838 -0.864
H -0.537 -1.678 0.212
H -1.775 -1.666 -1.666
H 0.329 0.383 -2.946
H -1.097 2.369 -1.645
H -1.346 0.767 0.472

20
transition state, 220 kJ/mol above the reactant
C -0.041 -0.158 2.165
C 1.126 -0.013 1.195
C 0.753 0.020 -0.281
C 0.016 -1.233 -0.740
N -0.446 -1.148 -2.125
P -1.207 0.353 -2.596
N -1.454 0.910 -0.866
N -0.052 1.249 -0.608
H -0.820 0.580 1.972
H 0.304 -0.027 3.189
H -0.502 -1.141 2.093
H 1.834 -0.832 1.339
H 1.681 0.904 1.422
H 1.661 0.126 -0.874
H 0.716 -2.066 -0.630
H -0.818 -1.403 -0.058
H -1.065 -1.929 -2.300
H 0.177 1.423 -1.754
H -1.934 1.807 -0.906
H 0.054 1.961 0.122

20
product, 205 kJ/mol relative to the reactant
C 0.380 -0.202 2.192
C 1.290 0.044 0.994
C 0.597 0.016 -0.360
C -0.206 -1.243 -0.634
N -0.605 -1.306 -2.037
P -1.054 0.238 -2.754
N -1.564 0.924 -1.160
N -0.283 1.258 -0.489
H -0.447 0.508 2.242
H 0.942 -0.111 3.119
H -0.054 -1.200 2.158
H 2.070 -0.716 0.967
H 1.807 1.003 1.106
H 1.324 0.117 -1.162
H 0.444 -2.089 -0.376
H -1.064 -1.272 0.044
H -1.349 -1.983 -2.129
H 0.232 1.913 -1.095
H -2.015 1.826 -1.304
H -0.465 1.658 0.436

Changing bonds at start, saddle and product (Å; atoms numbered as listed): P6–H18 1.42, 1.94, 2.68; N8–H18 3.08, 1.18, 1.03